Loss of acetone, calculated (electronic energies, gas phase; products apart; closed-shell steps only; ±1.8 kJ/mol)

reaction energy, barrier in kJ/mol
CC(C)(N)OP>>CC(C)=O.NP  54  158
C=C1C(=C)C1C(C)(C)O>>C=C1C=C1C.CC(C)=O  69  203
C=C(C)OC1CCNC1>>C1=CCNC1.CC(C)=O  25  212
CC(=O)CCC(C)(C)O>>CC(C)=O.CCC(C)=O  48  381